Lowest calculated barriers found (electronic energies, gas phase; products apart; machine-learned potential)

**C=C=C(CN)C(C)S**

| product | barrier (kcal/mol) | reaction energy (kcal/mol) | kind |
|---|---|---|---|
| CC#CCN.CC=S | 42 ± 1 | 22 ± 1 |  |
| C=N.CC#CC(C)S | 52 ± 1 | 23 ± 1 |  |
| C#C/C(=C\C)CN.S | 61 ± 1 | 19 ± 1 | loss of hydrogen sulfide |
| C=C=CCN.CC=S | 80 ± 1 | 25 ± 1 |  |
| C.C=C=C(C=S)CN | 82 ± 2 | 16 ± 1 | loss of methane |
| C=C=CC(C)S.C=N | 102 ± 1 | 24 ± 1 |  |

**C1OC[N+]23CO[B-]12C3**

| product | barrier (kcal/mol) | reaction energy (kcal/mol) | kind |
|---|---|---|---|
| C=NCOCB1CO1 | 36 ± 1 | 15 ± 1 |  |